C1CC(C2CO2)C1 with 8 partners: lowest calculated barriers found (electronic energies, gas phase; reactants and products apart; closed-shell steps only)

| partner | products | barrier (kcal/mol) | reaction energy (kcal/mol) |
|---|---|---|---|
| hydrogen fluoride | OCC(F)C1CCC1 | 37.7 ± 0.6 | -25.2 ± 0.6 |
| trimethylphosphine | CP1(C)(C)OCC1C1CCC1 | 44.4 ± 0.8 | -21.3 ± 0.8 |
| methanethiol | CSC(CO)C1CCC1 | 45.1 ± 0.6 | -32.8 ± 0.6 |
| 1,3-butadiene | C=CC1CC1.O=CC1CCC1 | 47.5 ± 0.5 | -12.6 ± 0.4 |
| hydrogen cyanide | N#CC(CO)C1CCC1 | 48.8 ± 0.6 | -40.8 ± 0.6 |
| hydrazine | NNCC(O)C1CCC1 | 50.9 ± 0.6 | -32.0 ± 0.6 |
| silane | [SiH3]OCCC1CCC1 | 51.6 ± 0.6 | -62.2 ± 0.6 |
| vinyl alcohol | C[C@H](O)[C@H]1CC[C@H]1[C@H]1CO1 | 90.4 ± 0.4 | -22.8 ± 0.4 |